Isomers by computed energy, kcal/mol (gas phase, electronic energies; best shapes found)

| isomer | energy |
|---|---|
| CNc1coc(C)c1 | 0.0 |
| C/N=C1\C=C(C)OC1 | 3.4 ± 0.6 |
| C=NC1=CC(C)OC1 | 17.4 ± 0.6 |
| CC#C/C(CO)=N\C | 30.7 ± 0.6 |
| C=C=C/C(CO)=N\C | 34.0 ± 0.6 |
| C/N=C1/[CH-][O+]=C(C)C1 | 49.6 ± 2.1 |

| isomer | energy |
|---|---|
| CC1CCN(CC2CC2)C(=O)C1 | 0.0 |
| CC1CC(=O)N(C)CC2(CC2)C1 | 2.1 ± 0.8 |
| C=C(C)CC(=O)N(C)/C=C/CC | 12.1 ± 0.8 |
| C=C(C)CC(=O)N(C)C/C=C/C | 15.6 ± 0.8 |
| C=CCCN(C)C(=O)CC(=C)C | 16.6 ± 0.8 |
| C=C(C)CC(=O)N(C)CC1CC1 | 22.1 ± 0.8 |
| C=C(C)/C=C(/O)N(C)CC1CC1 | 46.6 ± 0.8 |